Calculated relative energies of isomers, eV (gas phase, no zero-point energy; best shapes found; from a machine-learned potential)

C=CC1=CC(C)C1=O  0.00
C=CC(=C=O)/C=C/C  0.07 ± 0.01
C=C[C@H]1C(=C=O)[C@H]1C  0.87 ± 0.01
C=CC1=C(O)C1C=C  1.76 ± 0.01

C#CC(=O)C(=O)/C(Cl)=C/C  0.00
C#CC(=O)/C(O)=C(\Cl)C=C  0.09 ± 0.03
C#C[C@]1(O)C(=O)[C@@]1(Cl)C=C  1.73 ± 0.03

BOCC  0.00
[BH3-]/[O+]=C/C  1.66 ± 0.01
[BH3-][OH+]C=C  2.29 ± 0.01

C[C@H]1CCCO[C@@]1(C)Br  0.00
C[C@H]1CC[C@@H](Br)O[C@H]1C  0.20 ± 0.03
C[C@@H](CCC=O)[C@H](C)Br  0.34 ± 0.03
C=CC[C@H](C)[C@@](C)(O)Br  0.67 ± 0.03
C=C(Br)C(C)CCCO  0.93 ± 0.03

C[C@H]1N=C(F)[C@](C)(C#N)O1  0.00
C/C=N/C(F)(C#N)C(C)=O  0.37 ± 0.03
C=C1O[C@H](C)N[C@]1(F)C#N  0.44 ± 0.03
C=C1O[C@H](C)N[C@@]1(F)C#N  0.50 ± 0.03
C=C(O)C(F)(C#N)/N=C/C  0.84 ± 0.03

Cln1cccn1  0.00
ClC1C=CN=N1  0.02 ± 0.02
N=C=C/C=N/Cl  0.60 ± 0.02

CCN/C=N/C#CBr  0.00
BrC=C=NC1CCN1  0.24 ± 0.02
NCC/C=N/C#CBr  0.46 ± 0.02
NCC/C=N\C#CBr  0.47 ± 0.02
BrC#CNC1CCN1  0.90 ± 0.02

CN(C)C1=CC=C(Cl)C(S)C1  0.00
CN(C)C1=CCC(Cl)=C(S)C1  0.02 ± 0.03
CN(C)C1=CCC(C(=S)Cl)C1  0.15 ± 0.03
CN(C)C1=CC[C@]2(Cl)S[C@@H]2C1  0.17 ± 0.03
CN(C)C1=CCC(S)(Cl)C=C1  0.18 ± 0.03